Lowest calculated barriers found (gas phase, electronic energies; products apart; ±0.7 kcal/mol)

reaction, reaction energy, barrier (kcal/mol)
CCC(=O)N(CN)CCS >> CCC1(O)SCCN1CN  +7.7  32.7
CCC(=O)N(CN)CCS >> CCC1(O)NCN1CCS  +27.3  76.3
CCC(=O)N(CN)CCS >> C=CS.CCC(=O)NCN  +17.2  76.4
CCC(=O)N(CN)CCS >> C=S.CCC(=O)N(C)CN  +28.6  80.6
CCC(=O)N(CN)CCS >> CCC(=O)/N=C\N.CCS  +6.0  99.4